Calculated reaction path (gas phase, electronic energies; ±0.02 eV)

C=C1NCC(Cl)=C1F → CC1=NCC(Cl)=C1F ([1,3] hydrogen shift)

Start (Å)
C 0.454 -1.377 1.633
C 0.193 -0.466 0.688
N 1.012 0.574 0.227
C 0.456 1.162 -0.994
C -0.916 0.567 -1.043
Cl -2.085 1.036 -2.187
C -1.038 -0.351 -0.083
F -2.097 -1.095 0.176
H 1.400 -1.395 2.153
H -0.296 -2.107 1.886
H 1.997 0.371 0.204
H 1.028 0.889 -1.887
H 0.420 2.252 -0.934

Saddle point (Å), 2.86 eV above the start
C 0.757 -1.216 1.589
C 0.067 -0.386 0.649
N 0.868 0.594 0.289
C 0.392 1.222 -0.954
C -0.956 0.586 -1.128
Cl -1.979 0.905 -2.451
C -1.146 -0.320 -0.154
F -2.181 -1.121 0.002
H 1.455 -1.880 1.084
H 0.221 -1.693 2.400
H 1.647 0.072 1.145
H 1.042 0.991 -1.801
H 0.344 2.303 -0.832

Product (Å), -0.39 eV from the start
C 0.704 -1.141 1.607
C 0.351 -0.249 0.472
N 1.066 0.751 0.084
C 0.376 1.367 -1.049
C -0.866 0.565 -1.267
Cl -2.031 0.864 -2.466
C -0.858 -0.399 -0.340
F -1.756 -1.354 -0.144
H 0.791 -2.172 1.267
H -0.077 -1.116 2.367
H 1.645 -0.820 2.042
H 1.030 1.355 -1.921
H 0.155 2.409 -0.814

Bond lengths, start to saddle to product (Å; atoms in order): N3-H11 1.01, 1.27, 2.58; C1-H11 2.73, 1.63, 1.09